Easiest reactions found, calculated (gas phase, electronic energies; relative to separate molecules; products apart, ions in contact; closed-shell steps only)

From C=C(C)NC.COCC(O)=S
* COCC(=O)[S-].C[NH+]=C(C)C, Ea = 4.3 ± 0.8 kcal/mol, reaction energy -11.0 ± 0.8 kcal/mol

From CC(C)(N)C(C)(C)Br
* Br.C=C(C)C(C)(C)N, Ea = 41.6 ± 0.6 kcal/mol, reaction energy 22.6 ± 0.6 kcal/mol
* C=C(C)C(C)(C)Br.N, Ea = 72.1 ± 0.6 kcal/mol, reaction energy 16.0 ± 0.6 kcal/mol
* CC(C)=N.CC(C)Br, Ea = 95.6 ± 0.6 kcal/mol, reaction energy 15.6 ± 0.6 kcal/mol

From C/C=C(\C)[C@H](OC)[C@H](C)O
* C=CO.CC/C(C)=C\OC, Ea = 64.4 ± 0.4 kcal/mol, reaction energy 26.5 ± 0.4 kcal/mol
* CO[C@H]1[C@@H](C)[C@H](C)O[C@H]1C, Ea = 77.2 ± 0.4 kcal/mol, reaction energy -6.5 ± 0.4 kcal/mol
* C/C=C(\C)COC.CC=O, Ea = 94.6 ± 0.4 kcal/mol, reaction energy 18.9 ± 0.4 kcal/mol

From C=C(CN)C(C)(C)/C=C/C
* C=C1[C@H](N)[C@@H](C)CC1(C)C, Ea = 57.1 ± 2.1 kcal/mol, reaction energy -21.0 ± 0.7 kcal/mol
* C=C1CNC(C)CC1(C)C, Ea = 58.0 ± 0.7 kcal/mol, reaction energy -17.7 ± 0.7 kcal/mol
* C#CC.CC(C)=C(C)CN, Ea = 70.4 ± 0.7 kcal/mol, reaction energy 34.0 ± 0.7 kcal/mol

From CO/C=N\C=N/OC
* COC(C)/N=C\N=O, Ea = 71.3 ± 0.6 kcal/mol, reaction energy 14.6 ± 2.1 kcal/mol

From CN[C@]1(C)CC[C@@H](C(C)=O)O1
* C/N=C(\C)CCC(O)C(C)=O, Ea = 43.5 ± 0.8 kcal/mol, reaction energy 4.4 ± 0.8 kcal/mol
* CC(=O)C1CC=C(C)O1.CN, Ea = 69.6 ± 0.8 kcal/mol, reaction energy 20.6 ± 0.8 kcal/mol
* CNC1(C)CC/C(=C(/C)O)O1, Ea = 71.0 ± 0.8 kcal/mol, reaction energy 9.1 ± 0.8 kcal/mol
* COC(CCC(C)=N)C(C)=O, Ea = 90.9 ± 0.8 kcal/mol, reaction energy 12.2 ± 0.8 kcal/mol
* CNC(C)(O)C/C=C\C(C)=O, Ea = 92.6 ± 0.8 kcal/mol, reaction energy 8.6 ± 0.8 kcal/mol